Easiest reactions found, calculated (electronic energies, gas phase; products apart)

# C=CC(=C)C(C=C)N=N
1. C=CC(=C)/C=C/C.N#N; barrier 43 ± 3 kJ/mol   ΔE -240 ± 3 kJ/mol  (loss of nitrogen)
2. C=C/C=C(\C)C=C.N#N; barrier 48 ± 3 kJ/mol   ΔE -258 ± 3 kJ/mol  (loss of nitrogen)
3. C=CC(=C)/C=C\C.N#N; barrier 53 ± 3 kJ/mol   ΔE -236 ± 3 kJ/mol  (loss of nitrogen)
4. C=C[C@]12CC[C@H]1[C@@H]2N=N; barrier 300 ± 9 kJ/mol   ΔE 36 ± 3 kJ/mol